Isomers by computed energy, kcal/mol (gas phase, electronic energies; best shapes found; ±0.6 kcal/mol)

C[C@@]1(C=S)SCN[C@@]1(Br)C#N < C=C(C=S)C(Br)(C#N)NCS < C/C1=C\SN=C=C(Br)NCS1 < CC(=C=S)SCNC(Br)=C=N
0.0, 18.6, 38.2, 42.7

CC1=CC(=O)NCO1 < C=NC(=O)/C=C(/C)O < C=NC(=O)CC(C)=O < C=C(C)OCN=C=O < C=NC(=O)/C=C(\C)O < C=N/C(O)=C\C(C)=O < C=NC1(O)CC(=C)O1
0.0, 10.7, 14.2, 16.8, 20.0, 24.1, 41.3